Computed reactions and their energies (gas phase, electronic energies; reactants and products apart; ±4 kJ/mol)

product, reaction energy (kJ/mol)

C[Si](C)(C)C1=CC(=O)OC1=O.S
C[Si](C)(C)C(=C=O)C(S)C(=O)O	+8
C[Si](C)(C)C1=CC(=O)OC1(O)S	+2  (addition)
C[Si](C)(C)/C(=C/C(=O)O)C(=O)S	-7
C[Si](C)(C)/C(=C/C(=O)S)C(=O)O	-6
C[Si](C)(C)[C@H]1C(=O)OC(=O)[C@@H]1S	-70  (addition)
C[Si](C)(C)C1(S)CC(=O)OC1=O	-70  (addition)
C[SiH2]/C(C)=C(/CO)C(=N)S
C[C@H]1C(CO)=C(S)N[Si@H]1C	-145
C[SiH2]/C(C)=C(\C#N)CO.S	+18  (loss of hydrogen sulfide)
C[SiH2]/C(C)=C(/CO)C(N)=S	-57  ([1,3] hydrogen shift)
C=C([SiH2]C)C(=C)C(=N)S.O	+34  (loss of water)
CC1=C(CO)[C@H](S)N[Si@@H]1C	-142